Computed reactions, easiest found (gas phase, no zero-point energy; products apart; closed-shell steps only; machine-learned potential, ±3 kJ/mol)

Reactions of C=CCN/C=C/[Si](C)(C)C
1. C=CCC(C=N)[Si](C)(C)C; barrier 156 kJ/mol, ΔE -21 kJ/mol
2. C=CC/N=C/C[Si](C)(C)C; barrier 271 kJ/mol, ΔE -8 kJ/mol
3. C=C=C.C[Si](C)(C)CC=N; barrier 291 kJ/mol, ΔE +119 kJ/mol
4. C[C@@H]1CN=C[C@@H]1[Si](C)(C)C; barrier 302 kJ/mol, ΔE -84 kJ/mol

---

Reactions of C=CC(N/C=C/C(C)(C)C)C(F)(F)F
1. C=CC(/N=C/CC(C)(C)C)C(F)(F)F; barrier 273 kJ/mol, ΔE -19 kJ/mol

---

Reactions of C#CC1(F)C=CSC1
1. C#Cc1ccsc1.F; barrier 181 kJ/mol, ΔE -50 kJ/mol
2. FC1=CC12C=CSC2; barrier 245 kJ/mol, ΔE +92 kJ/mol
3. C#CC1(F)[CH-][S+]=CC1; barrier 261 kJ/mol, ΔE +146 kJ/mol
4. C#C.Fc1ccsc1; barrier 370 kJ/mol, ΔE +34 kJ/mol
5. C=C1[C@@H]2SC=C[C@]12F; barrier 413 kJ/mol, ΔE +20 kJ/mol